Computed activation energies (gas phase, no zero-point energy; relative to separate molecules; closed-shell steps only; ±3 kJ/mol)

CS[C@@](C)(C=O)[C@:1]1(C)[O:2][C@H:3]1[Br:4] → CS[C@@](C)(C=O)[C@@:1](C)([CH:3]=[O:2])[Br:4] (rearrangement): broken C1-O2, C3-Br4; formed C1-Br4; Ea = 211 kJ/mol

CS[C@@](C)(C=O)[C@@:1]1([CH3:2])[C@H](Br)[O:3]1 → CS[C@@](C)(C=O)[C:1]([C@H](Br)[OH:3])=[CH2:2] (rearrangement): broken C1-O3, C2-H4; formed O3-H4; Ea = 227 kJ/mol


Clc1n[nH][nH][c:2]1=[O:1].FCOC(F)[OH:3] → FCO[C@H](F)[O:3][C@@:2]1([OH:1])NNN=C1Cl (addition): broken O3-H4; formed O1-H4, C2-O3; Ea = 132 kJ/mol


CP[NH:1][C@@H:2]1CC[C@H:3]1SC → CP/[N:1]=[CH:2]/CC[CH2:3]SC (rearrangement): broken N1-H4, C2-C3; formed C3-H4; Ea = 358 kJ/mol